Loss of hydrogen fluoride, calculated (gas phase, electronic energies; products apart; closed-shell steps only; ±2 kJ/mol)

barrier, reaction energy in kJ/mol
CC1=CC1(F)NCON>>CC1=CC/1=N\CON.F  120  71
COC[Si@H](C)[C@@H](C)F>>C=C[SiH](C)COC.F  251  44
C=C1CC(N)(F)C1>>C=C1C=C(N)C1.F  200  69
C[C@]1(F)CC[C@H](SN)O1>>CC1=CCC(SN)O1.F  213  85
C=C(N)C(C)(F)SC(C)C>>C=C(N)C(=C)SC(C)C.F  192  57
C[C@H]1C[C@H](F)[C@H](O)[C@H]1N>>C[C@H]1C=C[C@H](O)[C@H]1N.F  250  60
C[C@]1(F)CC[C@@H](N)[C@H]1F>>C=C1CC[C@@H](N)[C@H]1F.F  281  65
C=C(C)C(=O)C(=N)F>>C=C(C)C(=O)C#N.F  231  12
C=CCC(F)NN>>C=CC/C=[NH+]/[NH-].F  151  139
C/C(=N\S)[C@H](F)[C@@H](C)Br>>C/C(Br)=C/C(C)=N/S.F  289  52
CCC(O)(F)CCO>>CC/C(O)=C/CO.F  230  84
C[C@H]1CC[C@@](F)(S)O1>>CC1CCC(=S)O1.F  143  13
CP(C)C(C)(F)CN>>C/C(=C/N)P(C)C.F  237  30
C/C(=C\CF)NO>>C=CC(=C)NO.F  189  44
CSC1=C(F)CCC/C1=C\Cl>>CSC1=C=CCC/C1=C\Cl.F  383  208